COP(=O)(OC)OC with 10 partners: lowest calculated barriers found (electronic energies, gas phase; reactants and products apart; closed-shell steps only; ±3 kJ/mol)

| partner | products | barrier (kJ/mol) | reaction energy (kJ/mol) |
|---|---|---|---|
| methanethiol | COP(O)(OC)(OC)SC | 138 | 102 |
| dimethylamine | CN(C)C.COP(=O)(O)OC | 221 | -34 |
| phosphaethene | C=PO[PH](OC)(OC)OC | 185 | 82 |
| methylamine | CNP(O)(OC)(OC)OC | 146 | 89 |
| hydrogen peroxide | CO.COP(=O)(OC)OO | 179 | 26 |
| trimethylphosphine | CO.COP(=O)(CP(C)C)OC | 395 | 72 |
| methyl hydroperoxide | COOP(O)(OC)(OC)OC | 107 | 41 |
| vinyl alcohol | C=COP(O)(OC)(OC)OC | 114 | 43 |
| water | COP(O)(O)(OC)OC | 125 | 41 |
| cyclopentadiene | COP(=O)(OC)OCC1C=CCC1 | 247 | -89 |